Computed reactions and barriers (gas phase, no zero-point energy; relative to separate molecules; products apart, ions in contact; closed-shell steps only; machine-learned potential)

CC/C(C(N)=[CH2:1])=C(\Cl)[CH3:2] → CC/C(C(Cl)=[CH2:2])=C(\N)[CH3:1] ([1,5] hydrogen shift): broken C2–H3; formed C1–H3; activation energy 37.8 ± 0.6 kcal/mol, ΔE = 0.1 ± 0.6 kcal/mol

CC/C(C(=[CH2:1])[NH2:2])=C(/C)Cl → CC/C(C([CH3:1])=[NH:2])=C(/C)Cl ([1,3] hydrogen shift): broken N2–H3; formed C1–H3; activation energy 62.6 ± 0.6 kcal/mol, ΔE = -3.0 ± 0.6 kcal/mol

C=C(N)/C(CC)=[C:1](\[CH3:2])[Cl:3] → C=C(N)C(CC)=[C:1]=[CH2:2].[ClH:3] (loss of hydrogen chloride): broken C1–Cl3, C2–H4; formed Cl3–H4; activation energy 65.7 ± 0.6 kcal/mol, ΔE = 29.2 ± 0.6 kcal/mol

CC/C(C(=[CH2:1])[NH2:2])=C(/C)Cl → CC/C(C(=[CH-:1])[NH3+:2])=C(/C)Cl ([1,3] hydrogen shift): broken C1–H3; formed N2–H3; activation energy 73.8 ± 0.6 kcal/mol, ΔE = 68.3 ± 0.6 kcal/mol

CC/C(C(N)=[CH2:1])=[C:2](\Cl)[CH3:3] → CCC1=C(N)[CH2:1][CH2:3][CH:2]1Cl (rearrangement): broken C3–H4; formed C1–C3, C2–H4; activation energy 102.3 ± 2.1 kcal/mol, ΔE = -19.0 ± 0.6 kcal/mol

CC([SiH3])[NH:1]N.OC(O)NC=[CH2:2] → CC([SiH3])[N-:1]N.OC(O)/[NH+]=C/[CH3:2] (hydrogen transfer between molecules): broken N1–H3; formed H3–C2; activation energy 46.4 ± 2.1 kcal/mol, ΔE = 34.8 ± 2.1 kcal/mol

NNC([SiH3])[CH3:1].OC(O)N[CH:3]=[CH2:2] → NN[C@@H]([SiH3])[CH2:1][C@@H:3](NC(O)O)[CH3:2] (addition): broken C1–H4; formed C1–C3, H4–C2; activation energy 71.4 ± 0.8 kcal/mol, ΔE = -19.2 ± 0.8 kcal/mol

[O+]#C[C@H:1]1[CH2:2][C@H:3](Cl)[SiH-:4]1 → Cl[CH:3]=[CH2:2].[O+]#C[CH:1]=[SiH-:4] (retro-[2+2] cycloaddition): broken C1–C2, C3–Si4; activation energy 21.8 ± 0.6 kcal/mol, ΔE = 7.8 ± 0.5 kcal/mol

[O+]#C[C@H:1]1C[C@H](Cl)[SiH-:2]1 → O=C=[C:1]1CC(Cl)[SiH2:2]1 ([1,2] hydrogen shift): broken C1–H3; formed Si2–H3; activation energy 30.4 ± 0.5 kcal/mol, ΔE = -27.8 ± 0.5 kcal/mol

[O+]#[C:1][C@H]1C[C@H:2](Cl)[SiH-]1 → O=[CH:1]C1C[C:2](Cl)=[SiH]1 ([1,4] hydrogen shift): broken C2–H3; formed C1–H3; activation energy 31.6 ± 0.5 kcal/mol, ΔE = -1.4 ± 0.5 kcal/mol

[O+]#[C:1][C@H:2]1C[C@H](Cl)[SiH-]1 → O=[CH:1][C:2]1=[SiH]C(Cl)C1 ([1,2] hydrogen shift): broken C2–H3; formed C1–H3; activation energy 50.4 ± 0.5 kcal/mol, ΔE = -3.3 ± 0.5 kcal/mol

OCCC[S:3][CH2:2][NH2:1] → OCCC[SH:3].[NH:1]=[CH2:2] (fragmentation): broken N1–H4, C2–S3; formed S3–H4; activation energy 52.9 ± 0.5 kcal/mol, ΔE = 21.2 ± 0.5 kcal/mol

OCC[CH2:3][S:2]C[NH2:1] → OCC[CH2:3][NH2+:1]C[S-:2] ([1,3] shift of a group): broken S2–C3; formed N1–C3; activation energy 70.7 ± 0.5 kcal/mol, ΔE = 24.3 ± 0.5 kcal/mol

NCSC[CH2:1][CH2:2][OH:3] → NCSC[CH:1]=[CH2:2].[OH2:3] (loss of water): broken C1–H4, C2–O3; formed O3–H4; activation energy 71.1 ± 0.5 kcal/mol, ΔE = 11.9 ± 0.5 kcal/mol

NCSC[CH2:1][CH2:2][OH:3] → NCSC[CH3:1].[CH2:2]=[O:3] (loss of formaldehyde): broken C1–C2, O3–H4; formed C1–H4; activation energy 98.4 ± 0.5 kcal/mol, ΔE = 18.0 ± 0.5 kcal/mol

[BH3-][O:1]C1=CC(=[OH+:2])C(=O)O1 → [BH3-][OH+:1]C1=CC(=[O:2])C(=O)O1 ([1,5] hydrogen shift): broken O2–H3; formed O1–H3; activation energy 113.5 ± 0.7 kcal/mol, ΔE = 19.8 ± 0.6 kcal/mol

O=C1OC([O:1][BH3-:3])=CC1=[OH+:2] → O=C1OC([OH:1])=CC1=[O:2].[BH3:3] (fragmentation): broken O1–B3, O2–H4; formed O1–H4; activation energy 113.7 ± 0.6 kcal/mol, ΔE = 25.6 ± 0.6 kcal/mol

CO[C:2](CCCC[SH:3])=[CH2:1] → CO[CH:2]1CCCC[S:3][CH2:1]1 (rearrangement): broken S3–H4; formed C1–S3, C2–H4; activation energy 69.8 ± 2.1 kcal/mol, ΔE = -10.4 ± 0.6 kcal/mol

C=C(CC[CH2:1][CH2:2][SH:3])OC → C=C(CC[CH:1]=[CH2:2])OC.[SH2:3] (loss of hydrogen sulfide): broken C1–H4, C2–S3; formed S3–H4; activation energy 74.1 ± 0.7 kcal/mol, ΔE = 20.9 ± 0.6 kcal/mol

C[O:3][C:2](CCCCS)=[CH2:1] → C[OH:3].SCCCC[C:2]#[CH:1] (loss of methanol): broken C1–H4, C2–O3; formed O3–H4; activation energy 82.8 ± 0.6 kcal/mol, ΔE = 34.9 ± 0.6 kcal/mol

C=C(CC[CH2:1][CH2:2][SH:3])OC → C=C(CC[CH3:1])OC.[CH2:2]=[S:3] (fragmentation): broken C1–C2, S3–H4; formed C1–H4; activation energy 90.5 ± 0.6 kcal/mol, ΔE = 26.5 ± 0.6 kcal/mol

C=[C:1]([CH2:2]C(C)F)[O:3]C(Br)=[O:4] → BrC(=[O:3])[OH:4].C=[C:1]=[CH:2]C(C)F (fragmentation): broken C1–O3, C2–H5; formed O4–H5; activation energy 54.1 ± 0.7 kcal/mol, ΔE = 27.8 ± 0.7 kcal/mol

CC(F)C[C:2](=[CH2:1])[O:3]C(Br)=[O:4] → BrC(=[O:3])[OH:4].CC(F)C[C:2]#[CH:1] (fragmentation): broken C1–H5, C2–O3; formed O4–H5; activation energy 55.6 ± 0.7 kcal/mol, ΔE = 27.3 ± 0.7 kcal/mol

C=C(C[CH:1]([CH3:2])[F:3])OC(=O)Br → C=C(C[CH:1]=[CH2:2])OC(=O)Br.[FH:3] (loss of hydrogen fluoride): broken C1–F3, C2–H4; formed F3–H4; activation energy 62.5 ± 0.7 kcal/mol, ΔE = 16.9 ± 0.7 kcal/mol

O=C(Br)OC(=[CH2:1])[CH2:2][CH:3](F)[CH3:4] → F[CH:3]=[CH2:4].O=C(Br)OC([CH3:1])=[CH2:2] (fragmentation): broken C2–C3, C4–H5; formed C1–H5; activation energy 63.6 ± 0.7 kcal/mol, ΔE = 27.2 ± 0.7 kcal/mol

CCC(F)=[C:3]=[O:4].FC1N/[C:2]1=C/[CH3:1] → CC/C(F)=[CH:3]\[O:4][C@@:2]1(C=[CH2:1])N[C@@H]1F (addition): broken C1–H5; formed C2–O4, H5–C3; activation energy 31.6 ± 0.8 kcal/mol, ΔE = -29.9 ± 0.8 kcal/mol

C/[CH:1]=C1\C(F)[NH:2]1.CC[C:3](F)=[C:4]=O → CC[C@@:3](F)([C@@H:1](C)C1=[N:2][C@@H]1F)[CH:4]=O (addition): broken N2–H5; formed C1–C3, H5–C4; activation energy 36.6 ± 0.8 kcal/mol, ΔE = -47.6 ± 0.8 kcal/mol